Calculated relative energies of isomers, kJ/mol (gas phase, no zero-point energy; best shapes found; from a machine-learned potential)

isomer,energy
C[C@H]1CN[C@@H]2C[C@@]1(C)CN2,0
CC1CNC=NCC1(C)C,25 ± 3
C[C@H]1CN=CC[C@@]1(C)CN,28 ± 3
C[C@@H](CN)[C@@]1(C)CC=NC1,42 ± 3
C=N[C@H]1C[C@H](C)[C@@H](C)CN1,45 ± 3
C=N[C@@H]1C[C@](C)(CC)CN1,65 ± 3
C=C1CNC(NCCC)C1,88 ± 3
C=CCN[C@@H]1C[C@@H](C)CN1,95 ± 3

isomer,energy
CC(F)(ON)C(=N)C(=N)O,0
CC(F)(ON)/C(C=N)=N\O,176 ± 3
CC(F)(ON)/C(C=N)=[NH+]/[O-],191 ± 3
CC(F)(ON)C(=C=N)NO,261 ± 3
CC(F)(O[NH-])/C(C=N)=[NH+]/O,370 ± 9

isomer,energy
C=CC(=O)S,0
S=C1CCO1,52 ± 1
OCC=C=S,90 ± 1
SC1=CCO1,143 ± 1

isomer,energy
N/C=C(\CCl)C(=O)O,0
NC(=O)/C(=C/O)CCl,34 ± 2
N[C@H]1OC(=O)[C@@H]1CCl,58 ± 2
NC(O)C(=C=O)CCl,129 ± 2

isomer,energy
CC(=O)OC(=O)NCCC=N,0
CC(=O)OC(=O)NC/C=C\N,12 ± 3
CC(=O)OC1(O)NC=CCN1,34 ± 3
CC(=O)O/C(O)=N/CCC=N,83 ± 3

isomer,energy
CB(N)N1CCCC1,0
CB(N)C1CCNC1,100 ± 2
C=C(CCN)B(C)N,131 ± 2
C=NCC(C)B(C)N,147 ± 2
C=NCCCB(C)N,147 ± 2
CB(N)C1[CH-]C[NH2+]C1,383 ± 2

isomer,energy
C=C(C)c1ccc(CN)o1,0
C=C(C)C#CCC(=O)CN,132 ± 3
C=C(C)C#C/C=C(/O)CN,141 ± 3
CC(C)=C=C=CC(=O)CN,142 ± 3
C=C(C)C1=C=CC(CN)O1,279 ± 3

isomer,energy
CC(=N)CPC=O,0
CC1=NOCPC1,110 ± 2
C=PC/C(C)=N\O,124 ± 2
CC12CP1CON2,138 ± 2
C=C1CPCON1,155 ± 2
C=PCC(C)N=O,213 ± 2

isomer,energy
CC/C(N=O)=N/Cl,0
C/C=C(\N=O)NCl,4 ± 9
CCON=C=NCl,29 ± 9

isomer,energy
C=C(C(=S)SCC)C1CC1,0
CCSC(=S)C1CC12CC2,49 ± 3
CCSC(=S)C1=C(CC)C1,80 ± 3
CCS/C(S)=C\CC1=CC1,155 ± 3